Lowest calculated barriers found (gas phase, no zero-point energy; reactants and products apart; closed-shell steps only)

C/N=C(\C=O)C(=O)CO

| product | barrier (kcal/mol) | reaction energy (kcal/mol) |
|---|---|---|
| C=N/C(=C\O)C(=O)CO | 31 ± 1 | -5 ± 1 |
| C=NC1(C(=O)CO)CO1 | 67 ± 1 | 17 ± 1 |
| C=N/C(C=O)=C(/O)CO | 88 ± 1 | -2 ± 1 |

CC(C)(OCS)C(=O)C#CCl

| product | barrier (kcal/mol) | reaction energy (kcal/mol) |
|---|---|---|
| CC1(C)OCSC1(O)C#CCl | 34 ± 1 | -9 ± 1 |
| C=S.CC(C)(O)C(=O)C#CCl | 40 ± 1 | 13 ± 1 |
| C#CCl.CC1(C)OCSC1=O | 51 ± 1 | -5 ± 1 |
| C=C(C)OCS.O=C=C=CCl | 55 ± 1 | 16 ± 1 |
| CC(C)(C#CC(=O)Cl)OCS | 70 ± 1 | -13 ± 1 |

C/C=C(/C)C1CCO1

| product | barrier (kcal/mol) | reaction energy (kcal/mol) |
|---|---|---|
| C=C/C(C)=C\C.C=O | 53 ± 2 | 7 ± 1 |
| C=C/C(C)=C/CCO | 59 ± 1 | -12 ± 1 |
| C/C=C(/C)C=O.C=C | 63 ± 1 | 3 ± 1 |

CS.O=C=NCOC(F)(F)F

| product | barrier (kcal/mol) | reaction energy (kcal/mol) |
|---|---|---|
| CSC(=O)NCOC(F)(F)F | 29 ± 1 | -25 ± 1 |
| O/C(CS)=N/COC(F)(F)F | 80 ± 1 | -5 ± 1 |
| O=C(CS)NCOC(F)(F)F | 90 ± 1 | -21 ± 1 |

C=P.CCCN=C=O

| product | barrier (kcal/mol) | reaction energy (kcal/mol) |
|---|---|---|
| CC/C=N\C(=O)CP | 26 ± 1 | -15 ± 1 |
| C=PN(C=O)CCC | 38 ± 1 | -23 ± 1 |
| C=PO/C=N/CCC | 47 ± 1 | -13 ± 1 |
| CCCC1=NCPO1 | 58 ± 1 | -34 ± 1 |
| CCC(N=C=O)PC | 69 ± 1 | -28 ± 1 |

O=C=NCc1cccs1.c1cc[nH]c1

| product | barrier (kcal/mol) | reaction energy (kcal/mol) |
|---|---|---|
| O=C(NCc1cccs1)n1cccc1 | 41 ± 1 | -21 ± 1 |
| O=C=NC[C@]1([C@H]2C=CN=C2)CC=CS1 | 61 ± 1 | 12 ± 1 |

CCCN=C=O.CN

| product | barrier (kcal/mol) | reaction energy (kcal/mol) |
|---|---|---|
| CCC/N=C(/O)NC | 35 ± 1 | -6 ± 1 |
| CCC/N=C(/O)CN | 81 ± 1 | -4 ± 1 |
| CCC/N=C(\N)OC | 81 ± 1 | -5 ± 1 |

C=C(Cl)C(O)Br.CC(O)OCCl

| product | barrier (kcal/mol) | reaction energy (kcal/mol) |
|---|---|---|
| C[C@H](OCCl)OC[C@@H](Cl)[C@H](O)Br | 59 ± 1 | -16 ± 1 |
| C[C@H](O)O[C@@H](Cl)C[C@@H](Cl)[C@@H](O)Br | 89 ± 1 | -30 ± 1 |

O=C=NCF.S

| product | barrier (kcal/mol) | reaction energy (kcal/mol) |
|---|---|---|
| O=C(S)NCF | 34 ± 1 | -19 ± 1 |
| C=NC(=O)S.F | 38 ± 1 | 4 ± 1 |
| O/C(S)=N/CF | 40 ± 1 | -2 ± 1 |

O.O=C=NCc1cccs1

| product | barrier (kcal/mol) | reaction energy (kcal/mol) |
|---|---|---|
| O=C(O)NCc1cccs1 | 36 ± 1 | -24 ± 1 |
| O=C=NCC1(O)CC=CS1 | 62 ± 1 | 3 ± 1 |
| O=C=NCC1=CC(O)CS1 | 65 ± 1 | 6 ± 1 |
| O=C=NC[C@H]1SC=C[C@@H]1O | 65 ± 1 | 5 ± 1 |
| O=C=NCC1(O)C=CCS1 | 66 ± 1 | 2 ± 1 |
| O=C=NC[C@H]1C=C[C@H](O)S1 | 72 ± 1 | 4 ± 1 |

CC[C@]1(SNOC)NC[C@@H]1O

| product | barrier (kcal/mol) | reaction energy (kcal/mol) |
|---|---|---|
| C=N.CC/C(=C\O)SNOC | 58 ± 2 | 14 ± 1 |

C=C[C@]1(C)/C(=C(/C)OC)[C@@H]1C

| product | barrier (kcal/mol) | reaction energy (kcal/mol) |
|---|---|---|
| C=CC(/C(C)=C\C)=C(\C)OC | 35 ± 1 | -14 ± 1 |
| C=CC(=C)C(C)/C=C(/C)OC | 79 ± 1 | -9 ± 1 |